Calculated relative energies of isomers, kJ/mol (electronic energies, gas phase; best shapes found)

CC(C)CCC(C)C=O < C[C@@H]1CC[C@H](C)COC1 < C=C(C)CCC(C)CO < C=CCCC(C)COC
0, 16 ± 2, 46 ± 2, 97 ± 2

C[C@H]1N[C@H](C)[C@@H](O)[C@H]1O < C[C@@H](N)[C@H](O)[C@@H](C)C=O < C=C[C@@H](O)[C@@H](O)[C@@H](C)N < C[C@@H](N)[C@@H]1O[C@H](C)[C@H]1O
0, 5 ± 3, 47 ± 3, 74 ± 3

N=CC(Cl)C(=O)F ≈ FC1(Cl)CN=CO1 < O=CN/C=C(\F)Cl < FC1(Cl)C=NCO1 < FC1(Cl)[CH-][NH+]=CO1 < F[C@@]1(Cl)O[C@H]2N[C@H]21
0, 0, 21 ± 2, 26 ± 2, 169 ± 2, 180 ± 2

O=C=NC/C=C\O < O=C=NC/C=C/O < C=CC(O)OC#N < C[C@@H]1O[C@H]1OC#N
0, 3 ± 2, 96 ± 2, 149 ± 2

C=C=C(Cl)C(C)C(C)=S < C#C/C(Cl)=C(/C)C(C)S < C[C@@H]1SC=C=C(Cl)[C@H]1C < C#C[C@]1(Cl)S[C@@H](C)[C@@H]1C < C[C@@H]1SC=C2[C@@H](Cl)[C@@]21C
0, 4 ± 3, 7 ± 3, 8 ± 3, 41 ± 3

N#CC1=NPCC1 < N#C[C-]1CCP=[NH+]1 < C=C(C#N)/N=P\C < N#CC1(N=P)CC1
0, 45 ± 2, 65 ± 2, 129 ± 2

O=C1CCNC1=C=CCl < OC1=CCNC1=C=CCl < OC1=C(C#CCl)NCC1 < CCNC(=C=O)C#CCl
0, 27 ± 3, 71 ± 3, 148 ± 3

CCC#C/C(O)=[NH+]/[S-] < CCC#C/C(O)=[NH+]\[S-] < CCC#CC1(O)NS1 < CCC#C[C-](O)[S+]=N
0, 51 ± 2, 76 ± 2, 85 ± 2

CC1(Cl)CCCNC1 < CC1(Cl)CCNCC1 < CCC1(Cl)CCNC1 < CC1(CCl)CCNC1 < C=NCCC(C)CCl < CC1(CCl)[CH-]C[NH2+]C1
0, 1 ± 2, 26 ± 2, 34 ± 2, 88 ± 2, 312 ± 2

O=C=NC/C=C/c1ccco1 < C=C/C=C1\OC=CC1N=C=O ≈ N#COC1CCc2ccoc21 < C=CC(=O)[C@@H]1OC=C[C@H]1C#N < C=CC(OC#N)c1ccco1 < C=C[C@@H]1OC2=N[C@H]3C=C[C@]21O3
0, 71 ± 3, 71 ± 3, 81 ± 3, 127 ± 3, 331 ± 3